Computed barriers and reaction energies (gas phase, no zero-point energy; products apart; machine-learned potential, ±4 kJ/mol)

reactant: O=C1NC(=O)[C@H](CF)[C@@H]1C([NH2:1])=[O:2]
product: O=C1NC(=O)[C@H](CF)[C@@H]1C(=[NH:1])[OH:2]
bonds: broken N1–H3; formed O2–H3
barrier: 203 kJ/mol
reaction energy: 64 kJ/mol

reactant: NC([C@@H]1C(=O)[NH:1]C(=O)[C@@H]1CF)=[O:2]
product: [NH2+]=C([C@@H]1C(=O)[N:1]=C([O-])[C@@H]1CF)[OH:2]
bonds: broken N1–H3; formed O2–H3
barrier: 222 kJ/mol
reaction energy: 217 kJ/mol

reactant: NC(=O)[C@@H]1C(=O)[NH:1]C(=[O:2])[C@@H]1CF
product: NC(=O)[C@@H]1C(=O)[N:1]=C([OH:2])[C@@H]1CF
bonds: broken N1–H3; formed O2–H3
barrier: 241 kJ/mol
reaction energy: 66 kJ/mol

reactant: NC(=O)[C@@H]1C(=O)NC(=O)[C@@H:1]1[CH2:2][F:3]
product: NC(=O)C1C(=O)NC(=O)[C:1]1=[CH2:2].[FH:3]
bonds: broken C1–H4, C2–F3; formed F3–H4
barrier: 245 kJ/mol
reaction energy: 45 kJ/mol

reactant: O=C1NC(=O)[C@@H:1](C(=O)[NH2:2])[C@H]1CF
product: O=C1NC(=O)/[C:1](=C(/[O-])[NH3+:2])C1CF
bonds: broken C1–H3; formed N2–H3
barrier: 274 kJ/mol
reaction energy: 88 kJ/mol

reactant: NC(=O)[C@H:3]1[C@@H](CF)C(=O)[NH:2][C:1]1=O
product: NC(=O)[CH2:3]C(CF)C(=O)[N:2]=[C:1]=O
bonds: broken C1–C3, N2–H4; formed C3–H4
barrier: 480 kJ/mol
reaction energy: 79 kJ/mol